Isomers, calculated energies in kcal/mol (electronic energies, gas phase; best shapes found; ±0.5 kcal/mol)

| isomer | energy |
|---|---|
| CNC(=O)C(C)C=O | 0.0 |
| CNC(=O)/C(C)=C/O | 4.8 |
| CN/C(O)=C(/C)C=O | 9.4 |
| C/N=C(/O)C(C)C=O | 15.9 |
| C/N=C1\O[C@H](O)[C@H]1C | 24.7 |

---

| isomer | energy |
|---|---|
| NNC(N)C(=O)S | 0.0 |
| NNC(N)C(O)=S | 2.6 |
| NN/C(N)=C(/O)S | 13.7 |
| N[C@H]1NN[C@]1(O)S | 21.0 |
| N[N-]C([NH3+])C(O)=S | 55.9 |

---

| isomer | energy |
|---|---|
| N#C/C=C\CC(C=N)CF | 0.0 |
| C=CC(C#N)/N=C/CCF | 9.7 |
| C=CC(C#N)N/C=C/CF | 12.8 |

---

| isomer | energy |
|---|---|
| C=C(N)C(=C)CF | 0.0 |
| C=C1CCC1(N)F | 0.8 |
| N=C1CCC1CF | 2.7 |
| NC1=C(CF)CC1 | 6.4 |
| CCC(=C=N)CF | 6.7 |
| C=C=C(N)CCF | 16.4 |